Loss of ketene: 12 computed examples (gas phase, electronic energies; products apart; closed-shell steps only; ±0.7 kcal/mol)

(reaction energy; kcal/mol)
C=C(C)C(C)(C(=C)O)C(C)=S | C=C=O.CC(=S)C(C)=C(C)C | 11.3
CC(=O)On1ccc(=O)cc1 | C=C=O.O=c1ccn(O)cc1 | 36.1
CC(=O)n1ccc(=O)cc1 | C=C=O.O=C1C=CN=CC1 | 50.9
CC(=O)OCN(C=O)CC(F)(F)F | C=C=O.O=CN(CO)CC(F)(F)F | 38.4
CC(=O)OCN(C)C=O | C=C=O.CN(C=O)CO | 38.8
CC(=O)n1ccc(=O)cc1 | C=C=O.O=c1cc[nH]cc1 | 33.5
CC(=O)OCN(C=O)CCO | C=C=O.O=CN(CO)CCO | 39.0
O=CCN(C=O)CC=O | C=C=O.O=CC/N=C/O | 27.8
CC(=O)OCN(C=O)CC=O | C=C=O.CC(=O)OC/N=C/O | 29.8
C=C(C)C(C)(C(=C)O)C(C)=S | C=C(C)C(C)C(C)=S.C=C=O | 13.2
O=CCN(C=O)CC=O | C=C=O.O=CC/N=C\O | 29.3
CN(C=O)CC=O | C/N=C\O.C=C=O | 31.5